Retro-[4+2] cycloaddition: 8 computed examples (gas phase, no zero-point energy; products apart; closed-shell steps only; ±0.6 kcal/mol)

(reaction energy, barrier; kcal/mol)
C[C@H]1CN=C=C[C@@]1(C)O>>C/C(O)=C/C#N.C=CC  -27.0  28.0
CO[C@]1(C)C(F)=COS[C@@H]1Cl>>CO/C(C)=C(\F)C=O.S=CCl  +7.6  31.6
N=C1NC=C=C(N)O1>>C#CC(N)=O.N=C=N  +0.4  32.3
CC1=C(C)OC=NC1>>C#N.C=C(C)C(C)=O  +13.4  44.6
CC1=C(Cl)OCCN1C>>C/N=C(\C)C(=O)Cl.C=C  +11.2  47.1
CC1=NCC(C)OC1>>C=NC(=C)C.CC=O  +29.4  58.7
CC1(C)CCC=CN1>>C=C(C)C.C=CC=N  +37.6  61.8
CC1=C(C)OC=NC1>>C=NC=O.CC#CC  +47.2  67.2